Calculated reaction energies (gas phase, electronic energies; products apart; closed-shell steps only; ±0.7 kcal/mol)

**CCC(N)C#C/C(N)=N/C**
- CCC(N)=C=C=C=NC.N: reaction energy 34.4 kcal/mol
- C#C/C(N)=N/C.CCC=N: reaction energy 22.2 kcal/mol
- CCC(N)C1=CC(=N)N1C: reaction energy 0.6 kcal/mol
- CCC1N/C1=C/C(N)=N/C: reaction energy 2.4 kcal/mol